Loss of methanol, calculated barrier and reaction energy (gas phase, no zero-point energy; products apart; closed-shell steps only)

barrier, reaction energy in kcal/mol
C=C1N[C@H](OC)[C@@H](N)P1 → C=C1N=CC(N)P1.CO: 58.4 ± 0.6, 16.1 ± 0.7
COC(C)NOCP → C/C=N\OCP.CO: 57.3 ± 0.6, 7.6 ± 0.6
COC1(CS)CCSC1 → CO.SCC1=CSCC1: 68.4 ± 0.7, 15.0 ± 0.6
COC1(C)C=CN1 → CC1=CC=N1.CO: 66.2 ± 0.5, 45.5 ± 0.5
C=C1N[C@H](OC)[C@@H](N)P1 → C=C1NC=C(N)P1.CO: 61.6 ± 0.6, 17.3 ± 0.6
C=CC(S)(Cl)CO → C=CC(=S)Cl.CO: 103.7 ± 0.5, 18.6 ± 0.5
COC=C=C(S)C1CC1 → C#CC(=S)C1CC1.CO: 43.6 ± 0.6, 14.7 ± 0.6
C=CC([Se]C)C(=O)OC → C=CC(=C=O)[Se]C.CO: 74.3 ± 0.6, 35.2 ± 0.6
COC1OC=C(F)S1 → CO.Fc1co[c-][s+]1: 63.6 ± 0.6, 42.6 ± 0.6
COC1(C)COC1 → CC1=COC1.CO: 79.0 ± 0.3, 21.4 ± 0.3
COC1(C)PNC1=O → CC1=P2=[NH+]C12[O-].CO: 56.7 ± 0.6, 17.4 ± 0.6
CCN(C/C=C/F)OC → CC/N=C\C=C\F.CO: 60.4 ± 0.6, -19.0 ± 0.6